Isomers, calculated energies in kcal/mol (gas phase, electronic energies; best shapes found; from a machine-learned potential, ±0.4 kcal/mol)

isomer,energy
C=C[SiH2]C#N,0.0
N=C1C=C[SiH2]1,24.9
N=C1[C@H]2C[Si@@H]12,43.5
N=C=CC=[SiH2],52.7
NC1=CC=[SiH]1,52.9
[C]1N[C@H]2[SiH2][C@@H]12,87.7